Loss of hydrogen: 6 computed examples (gas phase, no zero-point energy; products apart; closed-shell steps only; ±0.6 kcal/mol)

barrier, reaction energy in kcal/mol
CC1(C)C[BH2-][NH2+]C1O → CC(C)(C=O)CBN.[H][H]: 40.9, 5.4
C=C(N)OC(C)[SiH3] → C=C1N[SiH2]C(C)O1.[H][H]: 51.7, -1.3
C[BH-](C)[S+]1CC1c1cccs1 → C=C(SB(C)C)c1cccs1.[H][H]: 57.7, -7.8
CNC1=C(C)N1C → C=C1/C(=N/C)N1C.[H][H]: 63.3, 12.3
C/C=C/C(C)N[SiH2]Cl → CC1=C[C@@H](C)N[Si@H]1Cl.[H][H]: 69.1, 7.1
CCC(F)(CC)C(O)F → CCC(F)(CC)C(=O)F.[H][H]: 88.7, 18.5